Easiest reactions found, calculated (electronic energies, gas phase; closed-shell steps only; from a machine-learned potential, ±0.7 kcal/mol)

reaction, barrier, reaction energy (kcal/mol)
CSC(=O)C1=CCCC1=N >> CSC(=O)C1=C(N)CC=C1  84.6  -5.8
CSC(=O)C1=CCCC1=N >> CSC(=O)/C=C/CCC#N  98.0  4.1
CSC(=O)C1=CCCC1=N >> CC/C=C(\C#N)C(=O)SC  98.2  3.1
CSC(=O)C1=CCCC1=N >> C/C=C\C(=C=N)C(=O)SC  102.8  26.1